Calculated relative energies of isomers, kcal/mol (gas phase, no zero-point energy; best shapes found; from a machine-learned potential, ±0.8 kcal/mol)

isomer,energy
CC1(N)/C=N/CC(=O)/C=C\C1,0
C/N=C/C(C=C=O)CC(C)=N,1
C[C@@]12C[C@@H](C=C=O)[C@@H]1NCN2,1
C=N[C@H]1[C@H](C=C=O)C[C@@]1(C)N,10